Calculated reaction energies (gas phase, no zero-point energy; reactants and products apart; machine-learned potential)

Reactions of NC#CC1(Cl)CO1

| product | reaction energy (kJ/mol) |
|---|---|
| Cl.N=C=C=C1CO1 | +86 ± 2 |
| NC1=C=C(Cl)CO1 | -79 ± 2 |
| NC#CC(=O)CCl | -118 ± 2 |
| N=C=C=C(Cl)CO | -58 ± 2 |

Reactions of COC1C2=CNN21.N=NC(=O)F

| product | reaction energy (kJ/mol) |
|---|---|
| CO[C@H]1N2N[C@H]3OC(F)=NN[C@@]312 | -281 ± 4 |
| CO[C@H]1C2=[N+]1N[C@@H]2N/N=C(\[O-])F | -47 ± 9 |